Lowest calculated barriers found (gas phase, no zero-point energy; reactants and products apart; ±0.03 eV)

reaction, barrier, reaction energy (eV)
CCN(O)C#CC#N>>C=C.N#CC=C=NO,2.13,+0.49
CCN(O)C#CC#N>>N#CC1[C]N(O)CC1,2.34,-0.43
CCN(O)C#CC#N>>CC1C(=C=C=N)N1O,4.14,+1.47
C/C=N/C#C/N=C(/Br)SC=O>>C/C=N/C(=C=NC(=S)Br)C=O,1.00,-0.56
C/C=N/C#C/N=C(/Br)SC=O>>C/C=N/C1=C=NC(Br)SC1=O,2.82,-0.46
CCOCNC1=NOO1.NCP>>CCOCN=C=NOO.NCP,1.10,+0.67
CC1NN1N1ON1O.O=C1BNC1=O>>CC1NN1N(N=O)O[BH-]1NC(=O)C1=[OH+],0.50,-2.18
CC1NN1N1ON1O.O=C1BNC1=O>>CC1NN1N1ON1OBNC(=O)C=O,1.75,-2.04